Isomers by computed energy, eV (gas phase, electronic energies; best shapes found; ±0.02 eV)

CC(=C=O)C(C)F < C=C(O)/C(C)=C/F < CC1=CCC1(O)F < CC1=C(O)CC1F
0.00, 0.23, 0.35, 0.45

C=C(CC)CN < CC1(N)CCC1 < C=CC(C)CN ≈ CC/C=C/CN < C=CCCCN < NCC1CCC1
0.00, 0.02, 0.03, 0.03, 0.11, 0.25

CC1=CC(C)(P)CO1 < C/C=C1/OCC1(C)P < CC#CC(C)(O)CP < CC(P)=C=C(C)CO < CC#CC(C)(P)CO
0.00, 0.89, 1.03, 1.05, 1.11

C=C1N=CC1(CC)CO < CC[C@@]12CO[C@@H]1N=C2C < C=C1N[C@H]2OC[C@@]12CC
0.00, 0.15, 0.19

CC(C)SCC(N)=O < C[C@H]1C[C@@](N)(O)CS1 < CC(C)SCC(=N)O < CC1(C)SCC1(N)O
0.00, 0.31, 0.52, 0.90

CC1CC(O)=C(F)C1(C)C < CC(C)C(C)(C)C(F)=C=O < C[C@H]1[C@@H]2[C@H](O)[C@]2(F)C1(C)C
0.00, 1.09, 1.46

CC(O)/C(Cl)=N/S < C/C(O)=C(/Cl)NS < CC(O)/C(Cl)=[NH+]/[S-]
0.00, 0.22, 0.48

CC([SiH3])(CBr)C(N)=O < C/C(=C/NO[SiH3])CBr < C/C(=C\ON[SiH3])CBr < CC([SiH3])(/C=[NH+]\[O-])CBr < C[C@]([SiH3])(CBr)[C@H]1NO1
0.00, 1.78, 2.45, 2.54, 3.04

O=CC1CCS1 < O=CC1CSC1 < C=CC(O)C=S < O[C@H]1[C@@H]2CS[C@H]12 < OC1=CC1CS
0.00, 0.08, 0.47, 0.98, 1.84

CC(N)N(N)C=S < C[C@H](N)N1N[C@H]1S < CC(N)[NH+]1NC1[S-]
0.00, 1.04, 1.59